Lowest calculated barriers found (electronic energies, gas phase; reactants and products apart; closed-shell steps only; from a machine-learned potential)

Reactant: CN(C)C/N=C/F
Product: C=NC.C=NCF
Reaction energy: 90 ± 2 kJ/mol
Barrier: 243 ± 2 kJ/mol

Reactant: C=CCCN=C.P
Product: C=CCCNCP
Reaction energy: -78 ± 2 kJ/mol
Barrier: 154 ± 2 kJ/mol

Reactant: C=CCCN=C.P
Product: C=NCCC(C)P
Reaction energy: -104 ± 2 kJ/mol
Barrier: 187 ± 2 kJ/mol

Reactant: C=CCCN=C.P
Product: PC1CCNCC1
Reaction energy: -175 ± 2 kJ/mol
Barrier: 199 ± 2 kJ/mol

Reactant: C=CCCN=C.P
Product: C=NCCCCP
Reaction energy: -106 ± 2 kJ/mol
Barrier: 199 ± 2 kJ/mol

Reactant: C=NC/C(=N\C(=C)C)C(C)=S
Product: C=NCC1(C(C)=S)CC(C)=N1
Reaction energy: 4 ± 3 kJ/mol
Barrier: 159 ± 3 kJ/mol

Reactant: C=NC/C(=N\C(=C)C)C(C)=S
Product: C=N/C=C(/N=C(C)C)C(C)=S
Reaction energy: -23 ± 3 kJ/mol
Barrier: 168 ± 3 kJ/mol

Reactant: C=NC/C(=N\C(=C)C)C(C)=S
Product: C=N/C=C(/[N-]C(=C)C)C(C)=[SH+]
Reaction energy: 184 ± 9 kJ/mol
Barrier: 224 ± 9 kJ/mol

Reactant: C=NC/C(=N\C(=C)C)C(C)=S
Product: C=N/C=C(\N=C(C)C)C(C)=S
Reaction energy: -36 ± 3 kJ/mol
Barrier: 251 ± 9 kJ/mol

Reactant: C=NC/C(=N\C(=C)C)C(C)=S
Product: C=N/C=C(\C(C)=S)N1CC1C
Reaction energy: 65 ± 3 kJ/mol
Barrier: 260 ± 9 kJ/mol

Reactant: C=NC/C(=N\C(=C)C)C(C)=S
Product: C=C(C)/N=C1\C=NCSC1C
Reaction energy: -77 ± 3 kJ/mol
Barrier: 284 ± 3 kJ/mol

Reactant: C=NC/C(=N\C(=C)C)C(C)=S
Product: C.C=C=N/C(=C/N=C)C(C)=S
Reaction energy: 114 ± 3 kJ/mol
Barrier: 351 ± 3 kJ/mol

Reactant: B.C/N=C/Oc1ccccc1
Product: B[C@H]1C=C[C@H](O/C=N/C)C=C1
Reaction energy: -8 ± 3 kJ/mol
Barrier: 143 ± 3 kJ/mol

Reactant: CBOC(O)O
Product: CBO.O=CO
Reaction energy: -8 ± 2 kJ/mol
Barrier: 88 ± 2 kJ/mol

Reactant: CBOC(O)O
Product: CBOC=O.O
Reaction energy: 22 ± 2 kJ/mol
Barrier: 189 ± 2 kJ/mol

Reactant: CBOC(O)O
Product: CBOC(=O)O.[H][H]
Reaction energy: 43 ± 2 kJ/mol
Barrier: 346 ± 2 kJ/mol

Reactant: CC(C)/C=C/SCCO
Product: CC(C)C1CSCCO1
Reaction energy: -52 ± 3 kJ/mol
Barrier: 265 ± 3 kJ/mol

Reactant: CC(C)/C=C/SCCO
Product: C=CS/C=C/C(C)C.O
Reaction energy: 59 ± 3 kJ/mol
Barrier: 295 ± 3 kJ/mol

Reactant: CC(C)/C=C/SCCO
Product: C=O.CS/C=C/C(C)C
Reaction energy: 90 ± 3 kJ/mol
Barrier: 398 ± 3 kJ/mol

Reactant: CC(C)/C=C/SCCO
Product: CC(C)C[C@@H]1SC[C@@H]1O
Reaction energy: -16 ± 3 kJ/mol
Barrier: 399 ± 3 kJ/mol